O=C=NCC1CCC1 with 11 partners: lowest computed barriers found (gas phase, no zero-point energy; relative to separate molecules; closed-shell steps only; ±0.7 kcal/mol)

hydrogen chloride: O=C(Cl)NCC1CCC1, barrier 19.5 kcal/mol, ΔE -15.7 kcal/mol
methanol: COC(=O)NCC1CCC1, barrier 29.7 kcal/mol, ΔE -26.8 kcal/mol
ethanol: CCOC(=O)NCC1CCC1, barrier 30.2 kcal/mol, ΔE -26.6 kcal/mol
ammonia: NC(=O)NCC1CCC1, barrier 30.5 kcal/mol, ΔE -21.5 kcal/mol
1,3-butadiene: C=CCCC(=O)/N=C/C1CCC1, barrier 37.7 kcal/mol, ΔE -12.2 kcal/mol
furan: O=C1[C@H]2C=C[C@H](O2)N1CC1CCC1, barrier 39.6 kcal/mol, ΔE +4.5 kcal/mol
silane: [SiH3]O/C=N\CC1CCC1, barrier 41.6 kcal/mol, ΔE -25.1 kcal/mol
phenol: O/C(=N/CC1CCC1)Oc1ccccc1, barrier 41.8 kcal/mol, ΔE +1.9 kcal/mol
water: OC(O)=NCC1CCC1, barrier 44.0 kcal/mol, ΔE -1.2 kcal/mol
phosphine: O/C(P)=N/CC1CCC1, barrier 52.5 kcal/mol, ΔE -3.1 kcal/mol
trimethylphosphine: CP(C)CC(=O)NCC1CCC1, barrier 68.9 kcal/mol, ΔE -18.8 kcal/mol